Computed reactions, easiest found (gas phase, electronic energies; relative to separate molecules; products apart, ions in contact; ±0.8 kcal/mol)

{
  "reactant": "CC(O)(Cl)CS.CNC(=O)F",
  "reactions_kcal_mol": [
    {
      "product": "CN[C@@](O)(F)O[C@](C)(Cl)CS",
      "barrier": 39,
      "reaction_energy": 9,
      "type": "addition"
    },
    {
      "product": "CNC(=O)SCC(C)(O)Cl.F",
      "barrier": 48,
      "reaction_energy": -1
    },
    {
      "product": "CN.C[C@@](O)(Cl)[C@H](S)C(=O)F",
      "barrier": 77,
      "reaction_energy": 18
    }
  ]
}

* * *

{
  "reactant": "CP(C)C.O=C(O)CC(=O)Cl",
  "reactions_kcal_mol": [
    {
      "product": "C[P+](C)(C)C(=O)CC(=O)O.[Cl-]",
      "barrier": 6,
      "reaction_energy": -6,
      "type": "substitution at carbon"
    },
    {
      "product": "CP(C)CC(=O)CC(=O)O.Cl",
      "barrier": 57,
      "reaction_energy": -3
    }
  ]
}

* * *

{
  "reactant": "C=COC.CC#CCC(=O)Cl",
  "reactions_kcal_mol": [
    {
      "product": "COC(C)C(C)=C=CC(=O)Cl",
      "barrier": 28,
      "reaction_energy": -26,
      "type": "addition"
    },
    {
      "product": "C=C=C(CC(=O)Cl)C(C)OC",
      "barrier": 37,
      "reaction_energy": -23,
      "type": "addition"
    },
    {
      "product": "CC#C/C=C(/Cl)OCCOC",
      "barrier": 48,
      "reaction_energy": 6,
      "type": "addition"
    }
  ]
}